Computed activation energies (gas phase, no zero-point energy; relative to separate molecules; closed-shell steps only)

# CC(CBr)CSSC(F)=S

| product | barrier (kcal/mol) |
|---|---|
| CC(C=S)CBr.FC(=S)S | 42.2 ± 0.7 |
| Br.C=C(C)CSSC(F)=S | 59.0 ± 0.7 |
| C=C(C)CBr.FC(=S)SS | 71.6 ± 0.7 |
| CC(Br)CCSSC(F)=S | 72.9 ± 0.8 |
| FC(=S)CC(CBr)CSS | 87.9 ± 0.7 |


# C/C(CO)=C(\C)C(C)N

| product | barrier (kcal/mol) |
|---|---|
| C=C/C(C)=C(/C)CO.N | 77.2 ± 0.6 |
| C/C=C(\C)C(C)N.C=O | 79.6 ± 2.1 |


# C=CNC1CCC1=C

| product | barrier (kcal/mol) |
|---|---|
| N=CCCC1=CCC1 | 37.8 ± 0.6 |
| C=C1C=CC1.CC=N | 57.0 ± 0.6 |
| C=C1CCC1/N=C/C | 62.8 ± 0.6 |
| C=C=N.CC1=CCC1 | 66.3 ± 0.6 |
| C=CN1[C@H]2CC[C@]21C | 71.8 ± 2.1 |


# C=C1NC(O)SC(=O)C(=S)S1

| product | barrier (kcal/mol) |
|---|---|
| C=C1N[C@H]2O[C@@](S)(S1)C(=O)S2 | 38.9 ± 0.8 |
| CC(=N)SC(=S)C(=O)SC=O | 42.5 ± 0.8 |
| C=C(N)SC(=S)C(=O)SC=O | 43.9 ± 0.8 |
| C=C(S)NC1OC(=S)C(=O)S1 | 47.7 ± 0.8 |
| C=C1N=CSC(=O)C(=S)S1.O | 55.2 ± 0.8 |


# C=C1CC[C@H]1[SiH2][C@@H](C)F

| product | barrier (kcal/mol) |
|---|---|
| C=C1CC[C@H]1[Si@@H](F)CC | 45.1 ± 0.6 |
| C=C[SiH2]C1CCC1=C.F | 55.9 ± 0.6 |
| C[C@]12CC[C@H]1[SiH2][C@H](F)C2 | 94.3 ± 0.7 |
| C#C[C@@H](CC)[SiH2][C@@H](C)F | 104.6 ± 0.6 |
| F[C@@H]1CC[C@@H]2CC[C@H]2[SiH2]1 | 106.3 ± 0.6 |


# C1=C(C2OP2)C1.CC1(O)OC1=S

| product | barrier (kcal/mol) |
|---|---|
| C[C@]1(O)O[C@H]1SC1([C@@H]2OP2)C=C1 | 26.8 ± 0.8 |